[4+2] cycloaddition, calculated (electronic energies, gas phase; relative to separate molecules; from a machine-learned potential, ±0.8 kcal/mol)

barrier in kcal/mol
CC(C)=NC=S.CC(F)=C=S | C/C(F)=C1\SC=NC(C)(C)S1 | 5.2
CN1C2=COC=C21.CP/C=C1/CO1 | CP[C@@H]1[C@H]2O[C@H](C3=C2N3C)[C@@]12CO2 | 13.1
C#CC1NN1C.O=C(F)/N=C/F | CN1N[C@@H]1C1=C[C@@H](F)N=C(F)O1 | 21.4
C=C=C(C)C=C.S=C1OC1Br | C=C1C(C)=CCS[C@@]12O[C@@H]2Br | 22.3
C#CC1NN1C.O=C(F)/N=C/F | CN1N[C@@H]1C1=C[C@H](F)N=C(F)O1 | 23.0
N#CC(N)O.O=C1CC=C1S | N[C@@H](O)C1=N[C@@H]2CC(=C2S)O1 | 51.4